Calculated reactions, lowest barriers found (electronic energies, gas phase; products apart, ions in contact; closed-shell steps only)

# CC1(S)CPSC1=S

| product | reaction energy (kJ/mol) | barrier (kJ/mol) | kind |
|---|---|---|---|
| C[C@@]12CPS[C@]1(S)S2 | +26 ± 2 | 133 ± 2 |  |
| CC1(CPS)SC1=S | +90 ± 2 | 215 ± 2 |  |
| C[C@@]1(S)CP2S[C@]21S | +54 ± 2 | 264 ± 2 |  |
| C=PS/C(S)=C(\C)S | +107 ± 2 | 283 ± 9 |  |
| CPSC(=S)C(C)=S | +67 ± 2 | 335 ± 2 |  |
| S=C1SPCC1CS | +16 ± 2 | 357 ± 9 |  |

# C[C@@H]1C[C@H](C)O[C@@](N)(Cl)C1

| product | reaction energy (kJ/mol) | barrier (kJ/mol) | kind |
|---|---|---|---|
| C[C@H]1CC(=[NH2+])O[C@@H](C)C1.[Cl-] | +18 ± 3 | 55 ± 3 | dissociation |
| C[C@H]1C=C(N)O[C@@H](C)C1.Cl | +86 ± 3 | 79 ± 3 | loss of hydrogen chloride |
| C[C@@H](CC(N)=O)C[C@H](C)Cl | -28 ± 3 | 201 ± 3 |  |
| C[C@@H]1C[C@H](C)O[C@@H](N)[C@H]1Cl | +28 ± 3 | 238 ± 3 |  |
| C[C@@H](CC(=N)Cl)C[C@H](C)O | +68 ± 3 | 258 ± 3 |  |
| CC(C)CC(C)OC(=N)Cl | +62 ± 3 | 445 ± 3 |  |

# N/C=C\O

| product | reaction energy (kJ/mol) | barrier (kJ/mol) | kind |
|---|---|---|---|
| N[C]CO | +136 ± 1 | 254 ± 1 | [1,2] hydrogen shift |
| N=CCO | -2 ± 1 | 258 ± 2 |  |
| C=C=O.N | +33 ± 1 | 278 ± 1 | loss of ammonia |
| NC[C]O | +179 ± 1 | 280 ± 1 | [1,2] hydrogen shift |
| NCC=O | -18 ± 1 | 291 ± 1 |  |
| N=CC=O.[H][H] | +117 ± 1 | 310 ± 1 | loss of hydrogen |